Loss of chloromethane: 6 computed examples (gas phase, electronic energies; products apart; closed-shell steps only; machine-learned potential)

(reaction energy; kcal/mol)
- CP(C)CC(=N)CCl → CCl.CP(C)CC#N: 5.7 ± 0.6
- CC(=N)CCl → CC#N.CCl: 5.5 ± 0.3
- N=C(CCl)Cc1ccc(N)cc1 → CCl.N#CCc1ccc(N)cc1: 7.7 ± 0.8
- CC#CCC(=N)CCl → CC#CCC#N.CCl: 10.0 ± 0.6
- COCCC(=N)CCl → CCl.COCCC#N: 7.5 ± 0.6
- NC(N)(O)CCl → CCl.N=C(N)O: 7.7 ± 0.4